Calculated reaction energies (gas phase, no zero-point energy; reactants and products apart; closed-shell steps only; machine-learned potential)

product, reaction energy (eV)

CC(=O)C12O[S+]1[C-]2O
C/C(O)=C1\OSC1=O	-0.46 ± 0.02
COC(=C=O)C(O)=S	-0.38 ± 0.02

---

C#CC(C)NS.NC(=O)C1C=N1
C#C[C@@H](C)NS[C@](N)(O)[C@@H]1C=N1	0.13 ± 0.04  (addition)
C#CC(C)[NH+](S)/C=N\C=C(/N)[O-]	0.30 ± 0.04
C[C@@H](/C=C/OC(=N)[C@H]1C=N1)NS	-0.59 ± 0.04  (addition)
C[C@@H](NS)[C@@H]1C=[O+][C-](N)[C@@]12C=N2	1.15 ± 0.04

---

C[C@@]12C[C@]1(Br)N2
C=C(C)C(=N)Br	-2.28 ± 0.02
C=C(Br)C(C)=N	-2.11 ± 0.02

---

CCC1=NCC(C)P1Cl
CCC1=PC(C)C=N1.Cl	1.35 ± 0.03  (loss of hydrogen chloride)
C/C=C1/NCC(C)P1Cl	0.23 ± 0.03  ([1,3] hydrogen shift)
CC=C=NCC(C)PCl	1.52 ± 0.03
C=CP(Cl)C(CC)N=C	1.21 ± 0.03
CC/C=N\C(CC)=P/Cl	0.80 ± 0.03

---

C/C(P)=C/N
CC(P)C=N	0.06 ± 0.02
CC(=P)C=N.[H][H]	1.55 ± 0.02  (loss of hydrogen)
C.NC=C=P	1.35 ± 0.02  (loss of methane)
C=C(P)C=N.[H][H]	1.54 ± 0.02  (loss of hydrogen)

---

C=C(/C=C(/OF)SC)C(C)C
C=C(/C=C(/F)OSC)C(C)C	-2.70 ± 0.03

---

C#CN(P)P/C=C\Br
P=CC(Br)C=C=NP	-0.44 ± 0.03  ([3,3] sigmatropic shift)
C=[C-][N+](=P)P/C=C\Br	0.85 ± 0.02  ([1,4] hydrogen shift)
C=C=NP.P=C=CBr	1.08 ± 0.02

---

CO[C@@]1(O)C[C@@H]1Br
Br.C=CC(=O)OC	-0.85 ± 0.02  (loss of hydrogen bromide)
CO.O=C1CC1Br	1.14 ± 0.02  (loss of methanol)
Br.COC1(O)C=C1	1.71 ± 0.02  (loss of hydrogen bromide)
COC1=CC1Br.O	1.50 ± 0.02  (loss of water)